Isomers, calculated energies in kcal/mol (gas phase, electronic energies; best shapes found; from a machine-learned potential, ±0.6 kcal/mol)

C#CP1C=C(S)C(C)C1 < C#CP(C=C=S)CCC < C#CSC=C=PCCC
0.0, 18.8, 38.9